Computed reactant, transition state and product (gas phase, no zero-point energy; ±0.5 kcal/mol)

N#CCCO[SiH3] → C=C=N[SiH3].C=O (loss of formaldehyde)

13
reactant, positions in Å
C 0.92 0.03 0.33
O -0.06 1.05 0.31
Si -0.68 1.68 -1.07
C 0.39 -1.17 1.11
C -0.73 -1.81 0.42
N -1.60 -2.30 -0.15
H 1.21 -0.28 -0.68
H 1.81 0.41 0.84
H 0.42 2.01 -2.00
H -1.58 0.73 -1.74
H -1.41 2.89 -0.67
H 1.19 -1.90 1.24
H 0.06 -0.84 2.09

13
transition state, 57.4 kcal/mol above the reactant
C 1.07 0.66 0.60
O -0.02 1.27 0.43
Si -1.22 0.86 -1.20
C 0.67 -1.42 1.05
C -0.45 -1.25 0.30
N -1.33 -0.76 -0.32
H 1.68 0.41 -0.27
H 1.59 0.78 1.54
H 0.05 1.06 -1.94
H -2.11 0.41 -2.30
H -1.99 1.98 -0.62
H 1.47 -2.02 0.63
H 0.53 -1.46 2.12

13
product, 47.2 kcal/mol relative to the reactant
C 1.36 1.23 0.84
O 0.25 1.71 0.90
Si -1.40 0.65 -1.45
C 0.47 -1.86 0.97
C -0.46 -1.26 0.25
N -1.34 -0.73 -0.39
H 1.81 0.94 -0.13
H 1.98 1.09 1.73
H -0.06 1.11 -1.84
H -2.12 0.19 -2.65
H -2.18 1.70 -0.78
H 1.04 -2.67 0.55
H 0.59 -1.59 2.01

Changing bonds at start, saddle and product (Å; atoms numbered as listed): C1–C4 1.52, 2.17, 3.23; O2–Si3 1.64, 2.06, 3.06; Si3–N6 4.19, 1.85, 1.74


CCOC(O)C(=S)CCl → CC=O.O/C=C(\S)CCl (loss of acetaldehyde)

18
reactant, positions in Å
C -0.01 -0.34 -2.62
C 0.24 -0.79 -1.20
O -0.81 -0.24 -0.40
C -0.72 -0.52 0.98
O -0.53 -1.85 1.27
C 0.39 0.37 1.55
S 1.79 -0.21 2.11
C 0.11 1.85 1.48
Cl -1.15 2.25 2.69
H 0.76 -0.75 -3.28
H -0.98 -0.68 -2.96
H 0.02 0.75 -2.69
H 1.22 -0.43 -0.85
H 0.23 -1.87 -1.13
H -1.68 -0.20 1.38
H 0.39 -1.98 1.52
H -0.29 2.11 0.51
H 0.99 2.43 1.72

18
transition state, 39.5 kcal/mol above the reactant
C 0.66 -0.00 -2.37
C 0.13 -0.88 -1.26
O -0.94 -0.47 -0.65
C -0.94 -0.66 1.37
O -0.73 -1.95 1.57
C 0.07 0.30 1.42
S 1.61 -0.27 1.11
C -0.28 1.75 1.29
Cl -1.46 2.26 2.54
H 1.64 -0.35 -2.70
H -0.02 -0.04 -3.22
H 0.74 1.03 -2.03
H 1.12 -0.74 -0.38
H 0.21 -1.96 -1.42
H -1.99 -0.39 1.42
H 0.24 -2.07 1.61
H -0.73 1.97 0.33
H 0.61 2.36 1.43

18
product, 2.3 kcal/mol relative to the reactant
C -0.12 0.42 -3.57
C 0.10 -0.39 -2.33
O 0.85 -0.06 -1.43
C -0.64 -0.94 2.57
O -0.26 -2.17 2.97
C 0.17 -0.03 2.02
S 1.90 -0.39 1.83
C -0.23 1.34 1.55
Cl -1.96 1.70 1.78
H 0.21 -0.15 -4.44
H -1.19 0.61 -3.71
H 0.43 1.36 -3.51
H 1.86 -0.58 0.51
H -0.47 -1.33 -2.27
H -1.68 -0.75 2.74
H 0.68 -2.26 2.77
H -0.02 1.44 0.49
H 0.32 2.10 2.09

Bond lengths, start to saddle to product (Å; atoms in order): C2–H13 1.09, 1.34, 3.34; O3–C4 1.41, 2.03, 4.36; S7–H13 3.03, 1.63, 1.34


C/[N+]([O-])=C/CCO → C=CN(C)O.C=O (loss of formaldehyde)

16
reactant, positions in Å
C 0.49 -0.47 0.43
N -0.68 -0.11 0.87
C -0.92 0.16 2.28
O -1.71 0.03 0.11
C 0.69 -0.77 -1.01
C 0.89 0.49 -1.86
O -0.10 1.47 -1.63
H 1.28 -0.53 1.17
H -1.23 1.20 2.37
H -1.73 -0.48 2.60
H -0.02 -0.03 2.86
H 1.55 -1.42 -1.13
H -0.20 -1.30 -1.36
H 1.86 0.94 -1.63
H 0.91 0.19 -2.91
H -0.88 1.04 -1.26

16
transition state, 35.6 kcal/mol above the reactant
C 0.51 -0.70 0.37
N -0.60 -0.14 0.77
C -0.86 0.41 2.08
O -1.69 -0.10 -0.07
C 0.74 -1.07 -0.95
C 0.84 0.73 -1.73
O -0.10 1.45 -1.26
H 1.31 -0.69 1.11
H -1.09 1.47 1.98
H -1.71 -0.11 2.52
H 0.02 0.27 2.71
H 1.66 -1.60 -1.15
H -0.13 -1.39 -1.51
H 1.87 0.99 -1.48
H 0.75 0.31 -2.74
H -1.34 0.57 -0.74

16
product, 20.9 kcal/mol relative to the reactant
C 0.53 -1.08 0.36
N -0.26 0.03 0.66
C -0.74 0.08 2.03
O -1.39 0.10 -0.20
C 0.47 -1.82 -0.75
C 0.81 1.85 -1.84
O -0.32 2.24 -1.69
H 1.28 -1.27 1.12
H -1.22 1.04 2.20
H -1.45 -0.72 2.23
H 0.12 -0.01 2.70
H 1.18 -2.62 -0.89
H -0.29 -1.65 -1.50
H 1.57 2.49 -2.30
H 1.11 0.84 -1.54
H -1.22 0.91 -0.71

Changing bonds at start, saddle and product (Å; atoms numbered as listed): C5–C6 1.53, 1.96, 3.84; O7–H16 0.97, 1.61, 1.88; O4–H16 1.89, 1.01, 0.97